Calculated reaction energies (gas phase, electronic energies; reactants and products apart; closed-shell steps only; machine-learned potential)

Reactions of CCCC(=O)C1(Br)CCCC1

| product | reaction energy (kJ/mol) |
|---|---|
| Br.CCCC(=O)C1=CCCC1 | 70 ± 3 |
| CCCC(=O)[C@@H]1CCC[C@@H]1Br | 1 ± 3 |
| C=C.C=C(O)C1(Br)CCCC1 | 155 ± 3 |
| CCCC1(C(=O)Br)CCCC1 | -20 ± 3 |
| CC/C=C(\O)C1(Br)CCCC1 | 46 ± 3 |
| BrC1CCCC1.CCC=C=O | 125 ± 3 |

* * *

Reactions of CCC1=CN1N.N=C(N)C(=O)F

| product | reaction energy (kJ/mol) |
|---|---|
| CCC1(N/C(N)=C(\[O-])F)C=[N+]1N | 7 ± 9 |

* * *

Reactions of SC1CNNCS1

| product | reaction energy (kJ/mol) |
|---|---|
| S=CCNNCS | 75 ± 2 |
| [CH2-]/[NH+]=N\CC(S)S | 114 ± 2 |
| C=NNCC(S)S | 43 ± 2 |
| C1=CSCNN1.S | 66 ± 2 |
| CNNCSC=S | 61 ± 2 |

* * *

Reactions of CN1OCSC1N

| product | reaction energy (kJ/mol) |
|---|---|
| C/N=C/N.O=CS | -110 ± 2 |
| CN(C=N)OCS | 35 ± 2 |
| C=O.CN1SC1N | 26 ± 2 |
| C=NC(N)SCO | -102 ± 2 |